Computed reactions and their energies (gas phase, no zero-point energy; products apart; closed-shell steps only; machine-learned potential, ±3 kJ/mol)

reactant: C[C@@H]1C[C@H](N)[C@H](N)O1
product: C[C@@H](O)C[C@H](N)C=N
reaction energy: 37 kJ/mol

reactant: C[C@@H]1C[C@H](N)[C@H](N)O1
product: C=CC[C@H](N)[C@H](N)O
reaction energy: 55 kJ/mol

reactant: C[C@@H]1C[C@H](N)[C@H](N)O1
product: CC(CC=N)OCN
reaction energy: 77 kJ/mol

reactant: C[C@@H]1C[C@H](N)[C@H](N)O1
product: CC(C)OC(N)C=N
reaction energy: 65 kJ/mol

reactant: C[C@@H]1C[C@H](N)[C@H](N)O1
product: CC1CCC(N)(N)O1
reaction energy: -29 kJ/mol

reactant: O[C@@H]1C[C@]1(F)C#CBr
product: O=CCC(F)=C=CBr
reaction energy: -98 kJ/mol

reactant: O[C@@H]1C[C@]1(F)C#CBr
product: F.OC1C=C1C#CBr
reaction energy: 111 kJ/mol

reactant: C=C(CF)C(C)(Cl)CN(C)S
product: C=C(CF)C(=C)CN(C)S.Cl
reaction energy: 68 kJ/mol

reactant: C=C(CF)C(C)(Cl)CN(C)S
product: CN(S)C[C@@]1(Cl)C[C@@]1(C)CF
reaction energy: 25 kJ/mol

reactant: C=C(CF)C(C)(Cl)CN(C)S
product: C[C@@]1(CF)CN(S)C[C@@]1(C)Cl
reaction energy: -93 kJ/mol

reactant: CC1=C2CC[C@@](F)([SiH3])[C@H]12
product: CC1=C2CC[C@H]([SiH2]F)[C@H]12
reaction energy: -225 kJ/mol

reactant: CC1=C2CC[C@@](F)([SiH3])[C@H]12
product: CC1=C2CC=C([SiH3])C12.F
reaction energy: 35 kJ/mol

reactant: CC1=C2CC[C@@](F)([SiH3])[C@H]12
product: C=C(F)[SiH3].C=C1C=C1C
reaction energy: 121 kJ/mol

reactant: CC1=C2CC[C@@](F)([SiH3])[C@H]12
product: C/C(F)=C1\C=C([SiH3])CC1
reaction energy: -230 kJ/mol

reactant: CC1=C2CC[C@@](F)([SiH3])[C@H]12
product: CC1=C2CCC(=[SiH2])C12.F
reaction energy: 118 kJ/mol

reactant: C/C=C(S)/C(=C\F)C(C)(C)S
product: CCC(=S)/C(=C\F)C(C)(C)S
reaction energy: -2 kJ/mol

reactant: C/C=C(S)/C(=C\F)C(C)(C)S
product: CC1S/C1=C(\CF)C(C)(C)S
reaction energy: 9 kJ/mol

reactant: C/C=C(S)/C(=C\F)C(C)(C)S
product: C/C=C(\S)C1(CF)SC1(C)C
reaction energy: -25 kJ/mol

reactant: C/C=C(S)/C(=C\F)C(C)(C)S
product: C/C=C1\SC1(CF)C(C)(C)S
reaction energy: 10 kJ/mol

reactant: C/C=C(S)/C(=C\F)C(C)(C)S
product: C[C@@H]1SC(C)(C)/C(=C/F)[C@H]1S
reaction energy: -76 kJ/mol

reactant: C/C=C(S)/C(=C\F)C(C)(C)S
product: C=C/C(S)=C(/CF)C(C)(C)S
reaction energy: 21 kJ/mol

reactant: CC1([SiH3])CCNC(C)(C)N1
product: CC12CCN([SiH2]1)C(C)(C)N2.[H][H]
reaction energy: 64 kJ/mol

reactant: CC1([SiH3])CCNC(C)(C)N1
product: CC(C)=NC(C)([SiH3])CCN
reaction energy: 45 kJ/mol

reactant: CC1([SiH3])CCNC(C)(C)N1
product: CC1CCNC(C)(C)N[SiH2]1
reaction energy: -125 kJ/mol

reactant: CC1([SiH3])CCNC(C)(C)N1
product: C.CC1=NCCC(C)([SiH3])N1
reaction energy: 2 kJ/mol

reactant: CC1([SiH3])CCNC(C)(C)N1
product: C=CC(C)([SiH3])NC(C)(C)N
reaction energy: 58 kJ/mol

reactant: CC1([SiH3])CCNC(C)(C)N1
product: C.CC1=NC(C)([SiH3])CCN1
reaction energy: -6 kJ/mol

reactant: CC1([SiH3])CCNC(C)(C)N1
product: CCC1(C)NC(C)(C)N[SiH2]1
reaction energy: -104 kJ/mol

reactant: CN(/C=C/CCO)CCF
product: C=CCN(C)CCF.C=O
reaction energy: 118 kJ/mol

reactant: CN(/C=C/CCO)CCF
product: CN(CCF)C1CCCO1
reaction energy: -30 kJ/mol

reactant: CN(/C=C/CCO)CCF
product: C=O.CN(CCF)C1CC1
reaction energy: 133 kJ/mol

reactant: CN(/C=C/CCO)CCF
product: CN(CCF)CC1CCO1
reaction energy: 66 kJ/mol

reactant: CN(/C=C/CCO)CCF
product: CN1C[C@@H](CCO)[C@H](F)C1
reaction energy: -62 kJ/mol

reactant: CN(/C=C\N)COC(F)(F)F
product: C.N=C/C=N/COC(F)(F)F
reaction energy: 47 kJ/mol

reactant: CN(/C=C\N)COC(F)(F)F
product: CN1COC(F)(F)C1[C]N.F
reaction energy: 167 kJ/mol